Calculated relative energies of isomers, kcal/mol (gas phase, no zero-point energy; best shapes found; machine-learned potential)

NC/C(F)=C/C1=CC1=S  0.0
C=[NH+]/C(F)=C\C1=C([S-])C1  18.3 ± 0.7
FC1(/C=C2\CC2=S)CN1  19.4 ± 0.6
C=[NH+]/C(F)=C/C1=C([S-])C1  30.3 ± 2.1
FC1(/C=C2C=C\2[S-])C[NH2+]1  49.9 ± 0.7